Calculated relative energies of isomers, kcal/mol (gas phase, electronic energies; best shapes found)

| isomer | energy |
|---|---|
| C/C(F)=C(/Br)C=N | 0.0 |
| C/C(F)=C\N=C\Br | 1.5 ± 0.5 |
| C/C(F)=C/N=C/Br | 3.5 ± 0.5 |
| CC(F)=C=NCBr | 19.6 ± 0.5 |
| C[C@]1(F)C(=N)[C@@H]1Br | 24.9 ± 0.5 |
| C/C(F)=C1\NC1Br | 28.2 ± 0.5 |

---

| isomer | energy |
|---|---|
| C=C=C1CC(C)=COC1=S | 0.0 |
| C=C1C(=C=S)CC1(C)C=O | 6.0 ± 0.7 |
| C[C@]12C[C@@]1(C=O)CC2=C=S | 12.6 ± 0.7 |
| C#CC(=C=S)C/C(C)=C/O | 24.0 ± 0.7 |
| C=C(C#[S+])C(=C)/C(C)=C/[O-] | 36.4 ± 2.1 |
| C[C@]12CC3=C1CO[C@H]2C3=S | 70.8 ± 0.7 |

---

| isomer | energy |
|---|---|
| NC1CC=CC(=O)C(=S)C1 | 0.0 |
| N[C@H]1CC(=S)C(=O)[C@@H]2C[C@H]12 | 2.8 ± 0.7 |
| O[C@@]12N[C@@H](CC1=S)[C@H]1C[C@H]12 | 11.2 ± 0.7 |
| C=C(S)C(=O)[C@@H]1C[C@@H]1C=N | 13.4 ± 0.7 |
| N=CCC(=S)C(=O)C1CC1 | 13.9 ± 0.7 |
| O=C1[C@@H]2C[C@@H]2[C@@H]2C[C@@]1(S)N2 | 14.0 ± 0.7 |
| [NH3+][C@H]1CC(=S)C(=O)[C@@H]2C[C-]12 | 71.0 ± 0.7 |

---

| isomer | energy |
|---|---|
| CO[C@H]1CNSC[C@H]1C | 0.0 |
| COC1(C)CCNSC1 | 1.6 ± 0.6 |
| COC1C[NH+]([S-])CC1C | 15.0 ± 0.7 |
| CO[C-]1C[NH2+]SCC1C | 82.5 ± 0.6 |